Loss of water, calculated (gas phase, electronic energies; reactants and products apart; closed-shell steps only)

reaction energy, barrier in kcal/mol
- N#CC(N)(O)/N=C\N → N#C/C(N)=N\C=N.O: 13.2 ± 0.6, 29.5 ± 0.6
- ON[C@H]1C[C@@]1(O)F → N=CCC(=O)F.O: -57.8 ± 0.5, 43.0 ± 0.6
- C/C(=C(/S)C(O)O)C(O)S → C/C(=C(/S)C=O)C(O)S.O: 6.2 ± 0.7, 49.9 ± 0.7
- C=C(C)C(O)/N=C(/C)NC → C=C(C)/C=N/C(C)=N\C.O: 6.9 ± 0.7, 53.7 ± 0.7
- C[C@H]1C=CC=N[C@]1(C)O → Cc1cccnc1C.O: -16.7 ± 0.6, 54.7 ± 0.6
- CCC1(O)CCCO1 → CCC1=CCCO1.O: 18.4 ± 0.3, 61.6 ± 0.3
- CC1=C(Br)C(O)SC1 → Cc1cscc1Br.O: -4.9 ± 0.6, 64.5 ± 0.6
- O=C=C1CCC(O)C1 → O.O=C=C1C=CCC1: 10.1 ± 0.3, 69.6 ± 0.3
- C[C@H]1C/C1=C(/Cl)[C@H](N)O → CC1C=C1/C(Cl)=C\N.O: 24.8 ± 0.6, 70.2 ± 0.7
- C=C1C[C@H](O)[C@@]1(F)Cl → C=C1C=CC1(F)Cl.O: 16.8 ± 0.6, 72.7 ± 0.6
- C[C@@H](N)NO[C@H](O)[C@H](C)P → C/C(P)=C\ONC(C)N.O: 19.3 ± 0.7, 73.9 ± 0.7
- C[C@]1(O)[C@@H]2CPN21 → C=C1C2CPN12.O: 26.0 ± 0.5, 77.3 ± 0.5
- CC(CO)OCO → CC1COCO1.O: 7.2 ± 0.3, 80.1 ± 0.3
- CC1=C(Br)C(O)SC1 → C=C1CSC=C1Br.O: 13.4 ± 0.6, 83.5 ± 0.6
- CCC(S)CO.CN/C=C\CS → CCC(C)S.CN/C=C\[C]S.O: 41.4 ± 0.8, 97.2 ± 0.8